Calculated reactions, lowest barriers found (electronic energies, gas phase; relative to separate molecules; from a machine-learned potential, ±3 kJ/mol)

From C=C(CO)NN.C=CC1N[SiH2]1
* C[C@@H](C/C(CO)=N/N)[C@H]1N[SiH2]1, ΔE = -127 kJ/mol   barrier 138 kJ/mol